Computed reactions and their energies (electronic energies, gas phase; reactants and products apart; closed-shell steps only; machine-learned potential, ±0.6 kcal/mol)

**NC1(CF)C=C=NN=C1**
- C#N.N#C/C=C(/N)CF: ΔE = -60 kcal/mol
- C#N.N#C/C=C(\N)CF: ΔE = -62 kcal/mol
- C#C/N=N\C=C(/N)CF: ΔE = -3 kcal/mol
- C#CN/N=C\C(=N)CF: ΔE = -8 kcal/mol

* * *

**CC1(C)CSP1.CCP/C=C/N**
- CCPC(C=N)PC(C)(C)CS: ΔE = -4 kcal/mol

* * *

**O[C@H]1OC[C@]2(NS2)O1**
- N=S=C1COC(O)O1: ΔE = +17 kcal/mol
- O=COCC1(O)NS1: ΔE = -7 kcal/mol
- O=COC1(CO)NS1: ΔE = -2 kcal/mol
- N=C1OC(O)OCS1: ΔE = -19 kcal/mol

* * *

**C=C(F)C(CC)C[SiH3]**
- C/C(F)=C/C[SiH3].C=C: ΔE = +23 kcal/mol
- C=[SiH2].CC/C=C(/C)F: ΔE = +40 kcal/mol
- C=CC(CC)C[SiH2]F: ΔE = -48 kcal/mol
- CC[C@H]1C[SiH2]C[C@@H]1F: ΔE = -24 kcal/mol
- C#CC(CC)C[SiH3].F: ΔE = +27 kcal/mol
- C=C=C(CC)C[SiH3].F: ΔE = +24 kcal/mol

* * *

**N#C/C=C/C(F)(F)F.S**
- N#CC(S)CC(F)(F)F: ΔE = -19 kcal/mol
- N#CCC(S)C(F)(F)F: ΔE = -21 kcal/mol

* * *

**C#[N+][O-].COC/C=C\C#N**
- COC[C@H]1C=NO[C@H]1C#N: ΔE = -40 kcal/mol

* * *

**CN(C)C(C(=O)O)c1ccccc1**
- CN(C)Cc1ccccc1.O=C=O: ΔE = -6 kcal/mol

* * *

**N#C/C=C\CCO.[SiH4]**
- N#C/C=C\CCO[SiH3].[H][H]: ΔE = -17 kcal/mol
- OCCCC=C=N[SiH3]: ΔE = -16 kcal/mol
- OCC/C=C\C=N\[SiH3]: ΔE = -19 kcal/mol
- N=C=CC([SiH3])CCO: ΔE = -1 kcal/mol

* * *

**CN.N#C/C=C/CF**
- CNC(C=C=N)CF: ΔE = +6 kcal/mol
- C/N=C(N)/C=C/CF: ΔE = -14 kcal/mol

* * *

**N#C/C=C\CC#N.O=[N+]([O-])O**
- N#CC[C@H]1ON(O)O[C@H]1C#N: ΔE = -2 kcal/mol
- N#C/C=C\CC1=NON(O)O1: ΔE = +24 kcal/mol
- N#CC/C=C\C1=NON(O)O1: ΔE = +25 kcal/mol
- N#CCC=C=C=N.O=[N+]([O-])O: ΔE = +38 kcal/mol

* * *

**C/C=C/CC(C)(N)PC=O**
- C[C@H]1CC[C@@](C)(N)P=CO1: ΔE = -2 kcal/mol
- C/C=C/CC(C)([NH3+])/P=C/[O-]: ΔE = +28 kcal/mol
- C/C(N)=P\C=O.C=CCC: ΔE = +17 kcal/mol
- C=CCC.CC(=N)PC=O: ΔE = +21 kcal/mol
- C/C=C/CC(C)(N)/P=C\O: ΔE = 0 kcal/mol
- C/C=C/C[C@]1(C)N[C@H](O)P1: ΔE = +8 kcal/mol

* * *

**C[C@]1(C=O)C[C@@H](O)N=N1**
- C[C@]12C[C@H](N=N1)O[C@H]2O: ΔE = 0 kcal/mol
- CC(C=O)(CC=O)N=N: ΔE = +12 kcal/mol
- CC1=NN=CC1.O=CO: ΔE = -5 kcal/mol
- C=C(C=O)CC(O)N=N: ΔE = +13 kcal/mol
- C.O=CC1=NN=C(O)C1: ΔE = +2 kcal/mol
- CC1(C=O)C=CN=N1.O: ΔE = +14 kcal/mol
- CC(C)(C=O)/N=N\C=O: ΔE = +20 kcal/mol
- C/C(C=O)=N/N=C(\C)O: ΔE = -5 kcal/mol